Easiest computed reactions found for CC(=O)NCOC(C)=O, by partner (electronic energies, gas phase; reactants and products apart; closed-shell steps only)

dimethylamine: CC(=O)OC/N=C(/C)O.CNC, barrier 113 ± 4 kJ/mol, ΔE 67 ± 4 kJ/mol
nitrone: CC(=O)OCN(CN(C)O)C(C)=O, barrier 118 ± 4 kJ/mol, ΔE -58 ± 4 kJ/mol
N,N-dimethylvinylamine: CC(=O)OC/N=C(/C)OC(C)N(C)C, barrier 142 ± 4 kJ/mol, ΔE 11 ± 4 kJ/mol
diazomethane: CC(=O)OCNC1(C)N=NCO1, barrier 147 ± 4 kJ/mol, ΔE -19 ± 4 kJ/mol
methyl vinyl ether: COC(C)O/C(C)=N\COC(C)=O, barrier 178 ± 4 kJ/mol, ΔE 1 ± 4 kJ/mol
hydrogen cyanide: C=C(OC=N)OCNC(C)=O, barrier 221 ± 3 kJ/mol, ΔE 96 ± 3 kJ/mol
cyclopentadiene: CC(=O)NCO[C@@](C)(O)[C@@H]1C=C=CC1, barrier 417 ± 5 kJ/mol, ΔE 289 ± 9 kJ/mol